Calculated reaction energies (gas phase, no zero-point energy; products apart)

Reactant: C=C=C=NSN
Product: C=CC#N.N=S
Reaction energy: -0.3 ± 2.0 kcal/mol


Reactant: C=C(CC=O)OC=O
Product: C=C=CC=O.O=CO
Reaction energy: +21.3 ± 0.3 kcal/mol

Reactant: C=C(CC=O)OC=O
Product: O=CCC(=O)CC=O
Reaction energy: -3.9 ± 0.3 kcal/mol

Reactant: C=C(CC=O)OC=O
Product: C#CCC=O.O=CO
Reaction energy: +26.8 ± 0.3 kcal/mol

Reactant: C=C(CC=O)OC=O
Product: O=COC1C=COC1
Reaction energy: -4.2 ± 0.3 kcal/mol

Reactant: C=C(CC=O)OC=O
Product: C=C(/C=C/O)OC=O
Reaction energy: +4.7 ± 0.3 kcal/mol

Reactant: C=C(CC=O)OC=O
Product: O=COC1=CCOC1
Reaction energy: +3.6 ± 0.3 kcal/mol